Computed reactions and their energies (gas phase, electronic energies; reactants and products apart; closed-shell steps only)

reaction, reaction energy (eV)
CC(CCO)OS(=O)(=O)O -> C/C=C/CO.O=S(=O)(O)O | 0.82 ± 0.03
CC(CCO)OS(=O)(=O)O -> C=CCCO.O=S(=O)(O)O | 0.86 ± 0.03
CC(CCO)OS(=O)(=O)O -> C=CC(C)OS(=O)(=O)O.O | 0.61 ± 0.03
CC(CCO)OS(=O)(=O)O -> C=O.CC(C)OS(=O)(=O)O | 0.78 ± 0.03
C/C(=C\COCCl)CN -> C=CC(C)CN.O=CCl | 0.07 ± 0.03
C/C(=C\COCCl)CN -> C[C@@H]1[C@H](N)[C@H]1COCCl | 0.20 ± 0.03
C/C(=C\COCCl)CN -> C=C=C(C)CN.OCCl | 1.12 ± 0.03
C/C(=C\COCCl)CN -> CC1(CCOCCl)CN1 | 0.46 ± 0.03
C/C(=C\COCCl)CN -> C[C@@]1(CN)CCO[C@H]1Cl | -0.97 ± 0.03
C=NC1(F)CCNN1CC -> C/C=N/NCC/C(F)=N/C | -0.10 ± 0.03
C=NC1(F)CCNN1CC -> CC/N=N/CC/C(F)=N/C | 0.05 ± 0.03
C=NC1(F)CCNN1CC -> C=C.C=NC1(F)CCNN1 | 0.96 ± 0.03
C=NC1(F)CCNN1CC -> C=NC(F)(CCN)/N=C/C | -0.55 ± 0.03
COP(=O)(OC)OCC(F)(F)F.P -> COP(O)(P)(OC)OCC(F)(F)F | 1.07 ± 0.04
COP(=O)(OC)OCC(F)(F)F.P -> CO[PH](OC)(OP)OCC(F)(F)F | 1.15 ± 0.04
COP(=O)(OC)OCC(F)(F)F.P -> C.COP(=O)(OP)OCC(F)(F)F | -0.85 ± 0.04
COP(=O)(OC)OCC(F)(F)F.P -> COP.CO[PH](=O)OCC(F)(F)F | 0.93 ± 0.04
COP(=O)(OC)OCC(F)(F)F.P -> CO[PH](=O)OC.FC(F)(F)COP | 0.93 ± 0.04
NCC12CC=C(NO[SiH2]1)C2=S -> N=C1C(=S)[C@@]2(CN)C[C@@H]1O[SiH2]2 | -2.87 ± 0.03
NCC12CC=C(NO[SiH2]1)C2=S -> N=C1CCC(CN)([SiH]=O)C1=S | -2.22 ± 0.03
NCC12CC=C(NO[SiH2]1)C2=S -> NC[C@@]12C[C@H]3C(=NO[SiH2]1)[C@]32S | 1.03 ± 0.03
C=C=C=C(C=C)N=C=C -> C=CC#CC(=C)CC#N | -1.62 ± 0.03
C=C=C=C(C=C)N=C=C -> C=C=C=C=CCCC#N | -0.82 ± 0.03
C=C=C=C(C=C)N=C=C -> C=CC1=NC(=C)CC#C1 | 0.04 ± 0.03
C=C=C=C(C=C)N=C=C -> C=C=NC1=CCCC#C1 | 0.60 ± 0.03
C=C1CN=CCC1C -> C=C1[CH-][NH+]=CCC1C | 0.98 ± 0.02
C=C1CN=CCC1C -> C=CNCC(=C)C=C | 0.93 ± 0.02
C=C1CN=CCC1C -> C=C=CC.C=CN=C | 2.49 ± 0.03
C=C1CN=CCC1C -> C#CC/N=C\CCC | 1.66 ± 0.02
C#CC(F)=S -> FC1=CC1=S | 0.65 ± 0.02
C#CC(F)=S -> FC=C=C=S | 0.02 ± 0.02
C[C@@H](CO)C(=S)[C@@H](C)SN -> C/C=C(\S)C(C)SN.C=O | 1.07 ± 0.03
C[C@@H](CO)C(=S)[C@@H](C)SN -> C/C=C(/S)C(C)SN.C=O | 1.12 ± 0.03
C[C@@H](CO)C(=S)[C@@H](C)SN -> C[C@H]1CO[C@]1(S)[C@@H](C)SN | 0.48 ± 0.03
C[C@@H](CO)C(=S)[C@@H](C)SN -> C/C(CO)=C(/S)C(C)SN | 0.32 ± 0.03
C[C@@H](CO)C(=S)[C@@H](C)SN -> C=O.CCC(=S)C(C)SN | 1.06 ± 0.03
C1O[SiH2]1.N#CCP -> PCC1=N[SiH2]OC1 | -2.52 ± 0.02
C1O[SiH2]1.N#CCP -> PC/C=N/[SiH]1CO1 | -1.06 ± 0.02
C1O[SiH2]1.N#CCP -> PCC1=NC[SiH2]O1 | -2.21 ± 0.02
C=CCCCF.CC1(S)CNO1 -> C[C@@H](CCCF)S[C@]1(C)CNO1 | -1.01 ± 0.04
C=CCCCF.CC1(S)CNO1 -> CC1(SCCCCCF)CNO1 | -0.98 ± 0.04
C=CCCCF.CC1(S)CNO1 -> C[C@@H](CCCF)N1C[C@](C)(S)O1 | -1.16 ± 0.04
C[C@@H](ON)S[C@H](O)CO -> CC(S)ON.O=CCO | 0.67 ± 0.03
C[C@@H](ON)S[C@H](O)CO -> CC(ON)S/C=C/O.O | 0.62 ± 0.03